Loss of acetylene, calculated (gas phase, electronic energies; products apart; closed-shell steps only; ±0.5 kcal/mol)

(reaction energy; kcal/mol)
C#CB(N)CC>>C#C.CCB=N  44
C=CN(C#CC(C)Cl)C=O>>C#C.CC(Cl)C#C/N=C/O  44
C=CS/C(=N\S)OC>>C#C.COC(=S)NS  31
C=CC(F)N=C>>C#C.C/N=C\F  34
C=C[C@@](O)(C=O)[C@H](C)O>>C#C.CC(O)/C(O)=C/O  48
C=CO/C=C(/C)C(=O)F>>C#C.CC(C=O)C(=O)F  26